Calculated relative energies of isomers, kcal/mol (electronic energies, gas phase; best shapes found; ±0.6 kcal/mol)

isomer,energy
CC(O)[Si](C)(C)C[SiH3],0
C[Si](C)(C)C(O)C[SiH3],3
C[SiH2]CC(O)[SiH](C)C,4

isomer,energy
CO[SiH2]/C=C(/O)C(C)=O,0
COC1[SiH2]OC(C)=C1O,16
C=C=C(O)C(OC)[SiH2]O,37
CO/C([SiH3])=C(\O)C(C)=O,39

isomer,energy
CC1(C)N=CCC1=N,0
C/C=N\C(C)(C)C#N,7
C=C(C)C(=N)CC=N,16
[C-]#[N+]C(C)(C)C(C)=N,17
CC1(C)N=C[C@@H]2N[C@@H]21,19
CC1(C)N[C]CC1=N,33

isomer,energy
CBOC,0
BOCC,9
C=[O+][BH2-]C,50

isomer,energy
C/C(N)=C1/CCC(O)C1=S,0
C=C(N)C1=C(S)C(O)CC1,13
C=C(C(C)=N)C(=S)C(C)O,26
CC(N)C(=C=S)CCC=O,30

isomer,energy
CN1C(=O)[C@H](O)[C@]1(C)Br,0
CN1[C@@H](O)C(=O)[C@]1(C)Br,16
C/N=C1\[C@@H](O)O[C@]1(C)Br,26
CN1[C@](O)(C=O)[C@]1(C)Br,27
CN1[C@@](C)(Br)[C@@]12O[C@@H]2O,55